Easiest reactions found, calculated (electronic energies, gas phase; reactants and products apart; closed-shell steps only)

product, barrier, reaction energy (kJ/mol)

# C[C@@]1(F)C=C[C@H](O)OO1
CC(F)(/C=C\C=O)OO	204 ± 3	38 ± 3
CC1(F)C=CC(O)(O)O1	237 ± 3	-290 ± 3
C=C1C=CC(O)OO1.F	243 ± 3	67 ± 3
C[C@@]1(F)C[C@@H]2O[C@@H]2OO1	319 ± 3	62 ± 3
# CC[C@@]1(C)C=C(ON)N[C@H]1S
CC[C@@]1(C)CC(ON)=[NH+][C@H]1[S-]	109 ± 3	26 ± 3
CC[C@@]1(C)C=C(ON)[NH2+][C@H]1[S-]	144 ± 3	100 ± 3
CC[C@@]1(C)CC(ON)=N[C@H]1S	323 ± 3	-56 ± 3
# C#C[C@@H]1O[C@H]1O.P/C=C/CSCl
C=C([C@H](C=P)CSCl)[C@@H]1O[C@H]1O	111 ± 4	-168 ± 4
C#C[C@@H]1O[C@H]1O[C@H](CP)CSCl	204 ± 4	-62 ± 4
# CCCCOC(C)O
CC=O.CCCCO	192 ± 1	61 ± 1
C=COCCCC.O	284 ± 1	78 ± 1
C.CCCCOC=O	380 ± 1	-5 ± 1
# O=NC(=S)C1=CC1[SiH3]
O=NC1=C(/C=C\[SiH3])S1	85 ± 9	-10 ± 9
O=NC(S[SiH3])=C1C=C1	141 ± 9	-70 ± 9
O=N/C(S)=C1C=C\1[SiH3]	153 ± 9	-36 ± 9
O=NC1=C2CC2[SiH2]S1	176 ± 9	-172 ± 9
SC1=NO[SiH2]C2C=C12	190 ± 9	-210 ± 9
# COP(=O)(O)OCC(F)F
C[OH+]P(=O)([O-])OCC(F)F	177 ± 3	124 ± 3
COP(=O)([O-])[OH+]CC(F)F	184 ± 3	127 ± 3
C=C(F)F.COP(=O)(O)O	260 ± 3	67 ± 3
COP1(O)(O)OC1C(F)F	268 ± 3	196 ± 3
COP1(O)(O)OCC1(F)F	278 ± 3	144 ± 3
OP1(O)(OCC(F)F)CO1	283 ± 3	195 ± 3